Computed reactant, transition state and product (gas phase, electronic energies; machine-learned potential, ±0.5 kcal/mol)

C#C[C@@H]1O[C@@]1(C)Br → C#CC(Br)C(C)=O

Start (Å)
C 1.041 -0.365 2.406
C 0.181 -0.025 1.634
C -0.844 0.401 0.717
O -1.490 -0.639 -0.061
C -0.678 0.268 -0.735
C 0.552 -0.256 -1.405
Br -1.638 1.550 -1.821
H 1.796 -0.670 3.087
H -1.522 1.165 1.074
H 1.060 -0.940 -0.728
H 1.218 0.562 -1.664
H 0.271 -0.783 -2.315

Saddle point (Å), 33.8 kcal/mol above the start
C 1.294 0.325 2.330
C 0.328 0.393 1.603
C -0.748 0.496 0.716
O -1.735 -0.996 -0.314
C -0.786 -0.188 -0.562
C 0.412 -0.598 -1.361
Br -1.352 1.784 -1.578
H 2.136 0.269 2.976
H -1.687 0.920 1.036
H 0.872 -1.453 -0.862
H 1.122 0.218 -1.445
H 0.088 -0.901 -2.351

Product (Å), -21.3 kcal/mol from the start
C 1.287 0.758 1.995
C 0.318 0.750 1.280
C -0.846 0.685 0.421
O -1.899 -1.185 -0.567
C -0.876 -0.551 -0.485
C 0.391 -0.912 -1.207
Br -0.907 2.247 -0.765
H 2.138 0.776 2.631
H -1.772 0.719 0.984
H 1.064 -1.395 -0.500
H 0.890 -0.022 -1.585
H 0.158 -1.598 -2.015

Bond lengths, start to saddle to product (Å; atoms in order): C3–O4 1.45, 2.06, 2.36; C5–Br7 1.93, 2.29, 2.81; C3–Br7 2.90, 2.70, 1.96